Lowest calculated barriers found (electronic energies, gas phase; relative to separate molecules; ±0.04 eV)

{
 "reactant": "C=C/C=C/C(=O)OC.c1ccncc1",
 "reactions_ev": [
  {
   "product": "COC(=O)[C@H]1C=CC[C@@H]2C=CC=N[C@@H]21",
   "barrier": 1.59,
   "reaction_energy": -0.39,
   "type": "[4+2] cycloaddition"
  },
  {
   "product": "COC(=O)[C@H]1C=CC[C@@H]2C=CN=C[C@@H]21",
   "barrier": 1.61,
   "reaction_energy": -0.33,
   "type": "[4+2] cycloaddition"
  },
  {
   "product": "C=C[C@H]1C=C(OC)O[C@H]2N=CC=C[C@@H]12",
   "barrier": 2.26,
   "reaction_energy": 1.22,
   "type": "[4+2] cycloaddition"
  }
 ]
}

{
 "reactant": "C=C/C=C/C(F)F.c1ccncc1",
 "reactions_ev": [
  {
   "product": "FC(F)[C@H]1C=CC[C@H]2C=CC=N[C@H]21",
   "barrier": 1.57,
   "reaction_energy": -0.54,
   "type": "[4+2] cycloaddition"
  },
  {
   "product": "FC(F)[C@H]1C=CC[C@H]2C=NC=C[C@H]21",
   "barrier": 1.61,
   "reaction_energy": -0.39,
   "type": "[4+2] cycloaddition"
  },
  {
   "product": "FC(F)/C=C/C1CN2C=CC1C=C2",
   "barrier": 2.01,
   "reaction_energy": 0.79,
   "type": "[4+2] cycloaddition"
  },
  {
   "product": "C=C/C=C(/C(F)F)C1C=CCC=N1",
   "barrier": 2.47,
   "reaction_energy": 0.47,
   "type": "addition"
  }
 ]
}

{
 "reactant": "C=C/C=C\\F.c1ccncc1",
 "reactions_ev": [
  {
   "product": "F[C@H]1C=CC[C@@H]2C=CC=N[C@H]12",
   "barrier": 1.65,
   "reaction_energy": -0.55,
   "type": "[4+2] cycloaddition"
  },
  {
   "product": "F[C@H]1C=CC[C@H]2N=CC=C[C@@H]12",
   "barrier": 1.75,
   "reaction_energy": -0.51,
   "type": "[4+2] cycloaddition"
  },
  {
   "product": "F[C@H]1C=CC[C@@H]2C=NC=C[C@H]12",
   "barrier": 1.77,
   "reaction_energy": -0.47,
   "type": "[4+2] cycloaddition"
  }
 ]
}

{
 "reactant": "C=C/C=C/CO.c1ccncc1",
 "reactions_ev": [
  {
   "product": "OC[C@H]1C=CC[C@@H]2C=NC=C[C@@H]21",
   "barrier": 1.58,
   "reaction_energy": -0.45,
   "type": "[4+2] cycloaddition"
  }
 ]
}

{
 "reactant": "C=C/C=C/OC(F)(F)F.c1ccncc1",
 "reactions_ev": [
  {
   "product": "FC(F)(F)O/C=C/[C@H]1C[C@@H]2C=C[C@H]1C=N2",
   "barrier": 1.4,
   "reaction_energy": -0.08,
   "type": "[4+2] cycloaddition"
  },
  {
   "product": "FC(F)(F)O[C@H]1C=CC[C@@H]2C=NC=C[C@@H]21",
   "barrier": 1.62,
   "reaction_energy": -0.48,
   "type": "[4+2] cycloaddition"
  }
 ]
}

{
 "reactant": "C=C/C=C/CCl.c1cc[nH]c1",
 "reactions_ev": [
  {
   "product": "ClC[C@H]1C=CC[C@H]2C=CN[C@@H]12",
   "barrier": 1.36,
   "reaction_energy": -0.73,
   "type": "[4+2] cycloaddition"
  },
  {
   "product": "ClC[C@H]1C=CC[C@@H]2C=CN[C@@H]21",
   "barrier": 1.43,
   "reaction_energy": -0.72,
   "type": "[4+2] cycloaddition"
  },
  {
   "product": "ClCC/C=C\\Cc1cc[nH]c1",
   "barrier": 2.04,
   "reaction_energy": -0.9,
   "type": "addition"
  },
  {
   "product": "ClCC/C=C/Cc1cc[nH]c1",
   "barrier": 3.17,
   "reaction_energy": -0.97,
   "type": "addition"
  }
 ]
}

{
 "reactant": "C=C/C=C/P(C)C.c1cc[nH]c1",
 "reactions_ev": [
  {
   "product": "C=C[C@H]1[C@H](P(C)C)[C@H]2C=C[C@@H]1N2",
   "barrier": 1.14,
   "reaction_energy": 0.02,
   "type": "[4+2] cycloaddition"
  },
  {
   "product": "CP(C)/C=C/[C@H]1C[C@@H]2C=C[C@H]1N2",
   "barrier": 1.18,
   "reaction_energy": 0.02,
   "type": "[4+2] cycloaddition"
  },
  {
   "product": "CP(C)[C@H]1C=CC[C@@H]2C=CN[C@@H]21",
   "barrier": 1.39,
   "reaction_energy": -0.64,
   "type": "[4+2] cycloaddition"
  },
  {
   "product": "C=C[C@H](CP(C)C)[C@@H]1C=CN=C1",
   "barrier": 2.23,
   "reaction_energy": -0.03,
   "type": "addition"
  },
  {
   "product": "CP(C)/C=C/CCC1C=CN=C1",
   "barrier": 2.32,
   "reaction_energy": -0.13,
   "type": "addition"
  },
  {
   "product": "C=C/C=C/P(C)CC1C=CCN1",
   "barrier": 3.13,
   "reaction_energy": 0.28,
   "type": "addition"
  },
  {
   "product": "CP(C)C/C=C/Cn1cccc1",
   "barrier": 3.25,
   "reaction_energy": -0.74,
   "type": "addition"
  }
 ]
}

{
 "reactant": "C=C/C=C/CN.c1cc[nH]c1",
 "reactions_ev": [
  {
   "product": "NCC/C=C\\Cc1ccc[nH]1",
   "barrier": 1.69,
   "reaction_energy": -0.94,
   "type": "addition"
  },
  {
   "product": "C/C=C/[C@H](CN)[C@H]1C=CN=C1",
   "barrier": 2.35,
   "reaction_energy": -0.2,
   "type": "addition"
  },
  {
   "product": "C=C/C=C/CNC1CC=CN1",
   "barrier": 3.09,
   "reaction_energy": 0.13,
   "type": "addition"
  }
 ]
}